[1,3] hydrogen shift, calculated (electronic energies, gas phase; closed-shell steps only; machine-learned potential)

(reaction energy, barrier; eV)
- C/N=C(\Cl)CN=S → CN/C(Cl)=C\N=S: -0.49 ± 0.09, 2.27 ± 0.09
- [BH3-]OC(=[OH+])Cc1ccccc1 → [BH3-][OH+]/C(O)=C/c1ccccc1: 1.35 ± 0.03, 3.28 ± 0.03
- CO[C@@H](NC=O)[C@@H](Br)/N=C/N → CO[C@@H](NC=O)[C@@H](Br)NC=N: -0.02 ± 0.03, 2.09 ± 0.03
- NC(=S)C1(C=O)OCOP1 → N=C(S)C1(C=O)OCOP1: 0.63 ± 0.03, 1.88 ± 0.03
- C#CC(/C=N/C)CO → C#C/C(=C/NC)CO: 0.03 ± 0.02, 2.80 ± 0.02
- CC(=O)C(C)(C)C[SiH3] → C=C(O)C(C)(C)C[SiH3]: 0.47 ± 0.02, 2.95 ± 0.03